Calculated reaction path (gas phase, electronic energies; from a machine-learned potential, ±0.5 kcal/mol)

O=C/C=C\CF.[Br-] → O=C/C=C\CBr.[F-] (substitution at carbon)

Reactant (Å):
C 0.597 0.772 0.424
C 1.182 0.046 -0.536
C 0.492 -0.890 -1.443
O 1.064 -1.344 -2.419
C -0.843 0.793 0.805
F -1.181 2.133 1.073
H 1.214 1.441 1.014
H 2.247 0.141 -0.711
H -0.539 -1.173 -1.197
H -1.027 0.204 1.701
H -1.511 0.425 0.034
Br -1.659 -2.505 0.968

Transition state (Å), 29.2 kcal/mol above it:
C 0.528 0.320 0.590
C 1.119 -0.024 -0.571
C 0.407 -0.609 -1.690
O 0.931 -0.908 -2.754
C -0.896 0.200 0.925
F -0.736 2.217 0.654
H 1.139 0.726 1.384
H 2.179 0.138 -0.711
H -0.668 -0.792 -1.542
H -1.211 0.527 1.894
H -1.631 0.229 0.145
Br -1.127 -1.981 1.387

Product (Å), at +27.8 kcal/mol:
C 0.479 0.331 0.587
C 1.080 -0.004 -0.582
C 0.388 -0.602 -1.693
O 0.907 -0.919 -2.758
C -0.928 0.034 0.952
F -0.402 2.276 0.690
H 1.088 0.707 1.394
H 2.130 0.212 -0.729
H -0.689 -0.794 -1.546
H -1.229 0.527 1.859
H -1.637 0.209 0.157
Br -1.151 -1.933 1.380

Changing bonds at start, saddle and product (Å; atoms numbered as listed): C5-F6 1.41, 2.04, 2.32; C5-Br12 3.40, 2.24, 2.03